Calculated reactions, lowest barriers found (gas phase, no zero-point energy; from a machine-learned potential, ±0.6 kcal/mol)

Start: CC#CC1C=C(CC(C)=O)C1
1. C=C(/C=C/C#CC)CC(C)=O; activation energy 31.1 kcal/mol, reaction energy -12.0 kcal/mol  (ring opening)
2. C=C(/C=C\C#CC)CC(C)=O; activation energy 37.5 kcal/mol, reaction energy -13.8 kcal/mol  (ring opening)


Start: NC1[SiH2]N1NS
1. NC[SiH2]/N=N\S; activation energy 38.8 kcal/mol, reaction energy -24.5 kcal/mol


Start: CCB(C=O)CN=N
1. CC[BH-](C=O)C=[N+]=N; activation energy 32.3 kcal/mol, reaction energy 23.9 kcal/mol  ([1,2] hydrogen shift)
2. CCB1OC1CN=N; activation energy 48.5 kcal/mol, reaction energy -17.6 kcal/mol
3. CCC1OB1CN=N; activation energy 52.1 kcal/mol, reaction energy -16.5 kcal/mol